Computed activation energies (gas phase, electronic energies; closed-shell steps only; machine-learned potential, ±0.7 kcal/mol)

From C/C=C(\C)[C@H](O)[C@H](Cl)CO
→ C/C=C(\C)C(O)/C=C\O.Cl: activation energy 60.7 kcal/mol
→ CC[C@@]1(C)OC[C@@H](Cl)[C@H]1O: activation energy 62.2 kcal/mol
→ CC[C@]1(C)O[C@@H]1[C@H](Cl)CO: activation energy 66.3 kcal/mol
→ C=C(Cl)C(O)/C(C)=C/C.O: activation energy 72.3 kcal/mol
→ C/C=C(\C)C(O)CCl.C=O: activation energy 97.5 kcal/mol